Calculated reaction path (gas phase, electronic energies; ±3 kJ/mol)

CON1CC=CCC1 → C1=CCCN=C1.CO (loss of methanol)

Reactant (Å):
C 1.544 -1.141 -2.085
O 0.248 -0.676 -1.765
N 0.248 -0.292 -0.381
C -0.844 -1.041 0.227
C -1.142 -0.506 1.596
C -0.728 0.694 2.000
C 0.039 1.611 1.096
C -0.041 1.137 -0.346
H 2.293 -0.364 -1.931
H 1.513 -1.416 -3.137
H 1.805 -2.013 -1.483
H -1.738 -0.990 -0.409
H -0.544 -2.088 0.284
H -1.710 -1.144 2.260
H -0.944 1.028 3.007
H 1.082 1.660 1.416
H -0.360 2.626 1.164
H 0.695 1.640 -0.968
H -1.038 1.337 -0.762

Transition state (Å), 248 kJ/mol above it:
C -0.024 -0.751 -3.015
O 0.071 -1.036 -1.651
N 1.026 -0.622 0.264
C -0.137 -1.205 0.725
C -1.079 -0.401 1.557
C -0.739 0.813 1.993
C 0.560 1.419 1.550
C 0.949 0.830 0.198
H 0.582 0.136 -3.227
H -1.058 -0.495 -3.267
H 0.309 -1.577 -3.648
H -0.616 -1.383 -0.369
H 0.038 -2.215 1.095
H -2.011 -0.867 1.846
H -1.383 1.361 2.667
H 1.338 1.242 2.299
H 0.468 2.499 1.440
H 1.909 1.206 -0.151
H 0.174 1.110 -0.521

Product (Å), at -111 kJ/mol:
C 0.704 -1.969 -3.046
O 1.281 -0.784 -2.547
N -0.008 -0.024 -0.092
C -0.771 -0.640 0.730
C -1.335 -0.041 1.943
C -0.767 1.066 2.433
C 0.404 1.654 1.702
C 0.257 1.385 0.215
H 1.061 -2.110 -4.065
H -0.389 -1.913 -3.074
H 0.994 -2.845 -2.457
H 0.846 -0.582 -1.704
H -1.009 -1.677 0.504
H -2.159 -0.534 2.438
H -1.109 1.510 3.358
H 1.326 1.196 2.077
H 0.488 2.726 1.881
H 1.148 1.684 -0.332
H -0.583 1.961 -0.186

Changing bonds at start, saddle and product (Å; atoms numbered as listed): O2-N3 1.44, 2.18, 2.87; C4-H12 1.10, 1.21, 2.92; O2-H12 2.43, 1.50, 0.97


C=C(N(C)F)N(C)OCl → CN(F)/C(CCl)=[N+](\C)[O-] ([1,4] shift of a group)

Reactant (Å):
C -1.456 1.537 0.414
C -0.830 0.364 0.274
N -0.383 -0.309 1.437
C 1.044 -0.255 1.722
F -0.695 -1.701 1.274
N -0.596 -0.179 -1.016
C 0.485 -1.102 -1.332
O -1.046 0.480 -1.996
Cl 0.201 2.096 -2.487
H -1.708 2.135 -0.445
H -1.668 1.884 1.412
H 1.290 0.799 1.831
H 1.213 -0.762 2.666
H 1.670 -0.696 0.947
H 1.406 -0.526 -1.435
H 0.235 -1.554 -2.286
H 0.569 -1.857 -0.563

Transition state (Å), 26 kJ/mol above it:
C -1.529 1.460 0.334
C -0.867 0.280 0.242
N -0.292 -0.278 1.410
C 1.156 -0.179 1.535
F -0.601 -1.679 1.415
N -0.578 -0.177 -1.035
C 0.370 -1.245 -1.348
O -0.911 0.567 -1.977
Cl 0.319 2.630 -1.372
H -1.988 1.911 -0.527
H -1.645 1.905 1.309
H 1.396 0.877 1.424
H 1.427 -0.514 2.532
H 1.703 -0.754 0.790
H 1.349 -0.785 -1.479
H 0.046 -1.683 -2.285
H 0.377 -1.980 -0.554

Product (Å), at -140 kJ/mol:
C -1.377 1.673 0.176
C -0.633 0.400 0.077
N -0.102 -0.110 1.280
C 1.344 -0.154 1.406
F -0.553 -1.473 1.452
N -0.447 -0.120 -1.124
C 0.248 -1.398 -1.352
O -0.887 0.426 -2.178
Cl -0.228 3.063 0.187
H -2.024 1.813 -0.682
H -1.915 1.714 1.115
H 1.684 0.873 1.282
H 1.585 -0.492 2.409
H 1.833 -0.792 0.669
H 1.197 -1.167 -1.827
H -0.375 -1.952 -2.045
H 0.380 -1.947 -0.430

Bond lengths, start to saddle to product (Å; atoms in order): O8-Cl9 2.10, 2.48, 3.60; C1-Cl9 3.39, 2.77, 1.80